[1,5] hydrogen shift, calculated barrier (gas phase, electronic energies; closed-shell steps only; machine-learned potential, ±0.6 kcal/mol)

barrier in kcal/mol
CC(C)=C(N)/C=C(/C)N | CC(=N)/C=C(/N)C(C)C | 26.0
N/C(=N/O)C(S)=C=O | N/C(N=O)=C(\S)C=O | 42.4
C=C(N)C1=C(C)CCO1 | CC1=CCO/C1=C(/C)N | 82.7
NC1=C(N=O)C1 | N=C1C/C1=N/O | 18.9
C=N/C(=N\CC)OC | C/C=N/C(=N\C)OC | 30.8
C/C(O)=N/C(=O)F | CC(=O)/N=C(\O)F | 6.4
C#C/C(COCC)=N/N | C=C=C(COCC)N=N | 83.8
Cc1nccn1C | C=C1N=CCN1C | 93.1
OC/N=C1\C=CC1C#CF | OCNC1=CC=C1C#CF | 81.8
C=C1C(O)=CNCN1C | CC1=C(O)C=NCN1C | 72.9